Calculated reactions (gas phase, no zero-point energy; from a machine-learned potential)

From O=C1OC[Si]1(F)S
- F[Si]1(S)CO1.[C-]#[O+]: barrier 21 ± 1 kcal/mol  (loss of carbon monoxide)
- [O+]#C[Si](F)([S-])CO: barrier 32 ± 1 kcal/mol
- OC1=[O+]C[Si]1(F)[S-]: barrier 36 ± 1 kcal/mol  ([1,4] hydrogen shift)
- O=COC[Si](F)=S: barrier 47 ± 1 kcal/mol

From COC1=C(S)CC1
- C=C(S)C(=C)OC: barrier 36 ± 1 kcal/mol  (ring opening)
- CO[C@@]12CC[C@@H]1S2: barrier 42 ± 1 kcal/mol
- C[SH+]C1=C([O-])CC1: barrier 55 ± 2 kcal/mol  ([1,4] shift of a group)
- COC1CCC1=S: barrier 74 ± 1 kcal/mol

From C=CCC(S)C1CC1
- C=CC.S=CC1CC1: barrier 40 ± 1 kcal/mol  (loss of propene)
- C1CSC(C2CC2)C1: barrier 58 ± 2 kcal/mol
- C=CC.SC=C1CC1: barrier 66 ± 1 kcal/mol  (loss of propene)
- C=C/C=C/C1CC1.S: barrier 68 ± 1 kcal/mol  (loss of hydrogen sulfide)
- C[C@@H]1C[C@H](S)C12CC2: barrier 98 ± 1 kcal/mol